Substituent effects on [R]C(CO)CO (loss of hydrogen), computed (electronic energies, gas phase; products apart; closed-shell steps only; lowest routes found; from a machine-learned potential)

R = acetoxy: CC(=O)OC(CO)CO → CC(=O)OC(C=O)CO.[H][H]

| R | barrier (kcal/mol) | reaction energy (kcal/mol) |
|---|---|---|
| hydroxy | 93.0 ± 0.3 | 24.5 ± 0.2 |
| chloro | 94.2 ± 0.5 | 27.0 ± 0.4 |
| amino | 94.4 ± 0.5 | 24.8 ± 0.4 |
| bromo | 91.7 ± 0.4 | 26.4 ± 0.4 |
| cyano | 97.0 ± 0.6 | 26.9 ± 0.5 |
| difluoromethyl | 97.4 ± 0.6 | 26.6 ± 0.6 |
| ethyl | 94.4 ± 0.3 | 24.9 ± 0.3 |
| carboxy | 93.2 ± 0.3 | 26.0 ± 0.3 |
| acetoxy | 97.2 ± 0.4 | 28.3 ± 0.4 |